Easiest reactions found, calculated (gas phase, electronic energies; reactants and products apart; closed-shell steps only; from a machine-learned potential, ±0.6 kcal/mol)

C=NN/C(C)=N\N=N
1. C=NNC(C)=N.N#N; ΔE -69.8 kcal/mol   barrier 27.1 kcal/mol
2. C#N.CC(=N)NN=N; ΔE -20.0 kcal/mol   barrier 45.2 kcal/mol

* * *

C=C[C@H](CC)[C@@](C)(S)[C@@H](C)N
1. C=CC(CC)/C(C)=C(\C)N.S; ΔE 11.9 kcal/mol   barrier 63.9 kcal/mol
2. CC[C@H]1CCN[C@H](C)[C@]1(C)S; ΔE -19.4 kcal/mol   barrier 64.8 kcal/mol

* * *

C=P(C)(C)C.CCCO
1. CCCOC.CP(C)C; ΔE -17.4 kcal/mol   barrier 39.9 kcal/mol
2. C.C=P(C)(C)OCCC; ΔE -22.2 kcal/mol   barrier 57.0 kcal/mol
3. CCCCP(C)(C)(C)O; ΔE -29.4 kcal/mol   barrier 69.3 kcal/mol